Calculated reaction energies (electronic energies, gas phase; products apart; ±0.02 eV)

reactant: CC(=C=O)OC(C)Br
product: Br.C=COC(C)=C=O
reaction energy: +1.06 eV

reactant: CC(=C=O)OC(C)Br
product: CC(Br)=C=O.CC=O
reaction energy: +0.25 eV

reactant: CC1PN/C1=C/C=O
product: CC1=[PH]2NC12/C=C\O
reaction energy: +0.56 eV

reactant: CC1PN/C1=C/C=O
product: C/C=C1/C=COPN1
reaction energy: -0.51 eV

reactant: CC1PN/C1=C/C=O
product: O/C=C\[C@@]12C[C@@H]1PN2
reaction energy: +1.21 eV

reactant: CC1PN/C1=C/C=O
product: CC1P=[NH+][C-]1CC=O
reaction energy: +0.99 eV

reactant: CC1PN/C1=C/C=O
product: CC1[PH]2=NC12/C=C/O
reaction energy: +0.38 eV

reactant: CO[C@@]1(O)[C@@H](C)N[SiH2][C@@H]1N
product: CO.C[C@H]1N[SiH2][C@H](N)C1=O
reaction energy: +0.46 eV

reactant: CO[C@@]1(O)[C@@H](C)N[SiH2][C@@H]1N
product: COC(=O)C(C)N[SiH2]CN
reaction energy: -0.31 eV

reactant: CO[C@@]1(O)[C@@H](C)N[SiH2][C@@H]1N
product: CO[C@](O)(C=N)[C@@H](C)N[SiH3]
reaction energy: +0.67 eV

reactant: CC(=O)C12CC=C1ON2
product: CC(=O)C(=N)CC=C=O
reaction energy: -4.17 eV

reactant: CC(=O)C12CC=C1ON2
product: C=CC1=C(C(C)=O)NO1
reaction energy: -1.96 eV

reactant: CC(=O)C12CC=C1ON2
product: CC(=O)C1=NC(=O)CC1
reaction energy: -5.36 eV